Easiest reactions found, calculated (electronic energies, gas phase; relative to separate molecules; products apart, ions in contact; closed-shell steps only; ±0.03 eV)

From CCN1CC=C(C)C1=O
1. C=C.CC1=CCN=C1O; Ea = 2.76 eV; energy change 1.54 eV  (loss of ethylene)
2. CC[NH+]1C=CC(C)=C1[O-]; Ea = 2.96 eV; energy change 1.66 eV  ([1,2] hydrogen shift)
3. C/C=[N+]1/CCC(C)=C1[O-]; Ea = 3.36 eV; energy change 1.56 eV  ([1,4] hydrogen shift)
4. C=C.CC1=CCNC1=O; Ea = 3.81 eV; energy change 1.06 eV  (loss of ethylene)


From CC1(C)ON2CC2N1CCN
1. C=N/C=N/CCN.CC(C)=O; Ea = 1.40 eV; energy change -1.43 eV  (loss of acetone)
2. CC(C)=O.NCCNC1C=N1; Ea = 2.70 eV; energy change -0.34 eV  (loss of acetone)
3. CC1(C)ONC[C]N1CCN; Ea = 2.72 eV; energy change 0.67 eV
4. CC(C)(O)N(CCN)C1C=N1; Ea = 2.80 eV; energy change -0.73 eV
5. C=C(C)ON1CC1NCCN; Ea = 3.11 eV; energy change 0.55 eV
6. C=N.CN1C2CN2OC1(C)C; Ea = 4.45 eV; energy change 0.98 eV


From C=C1C(C)N1C.O=C(O)C1=NC1
1. CC1=[N+](C)C1C.O=C([O-])C1=NC1; Ea = 0.61 eV; energy change 0.37 eV  (hydrogen transfer between molecules)


From N#CC1=C(Br)C(Cl)(CCl)NC1
1. Cl.N#Cc1c[nH]c(CCl)c1Br; Ea = 0.87 eV; energy change -0.28 eV  (loss of hydrogen chloride)
2. Cl.N#CC1=C(Br)C(CCl)=NC1; Ea = 1.16 eV; energy change 0.35 eV  (loss of hydrogen chloride)
3. CCl.N#Cc1c[nH]c(Cl)c1Br; Ea = 3.03 eV; energy change 0.22 eV  (loss of chloromethane)
4. N#C/C(=C\Br)C/N=C(\Cl)CCl; Ea = 3.68 eV; energy change 0.61 eV
5. C=NC(Cl)(CCl)/C(Br)=C/C#N; Ea = 3.73 eV; energy change 0.87 eV
6. N#CC1=C(Br)C(Cl)([CH-]Cl)[NH2+]C1; Ea = 3.92 eV; energy change 3.11 eV  ([1,3] hydrogen shift)